Lowest calculated barriers found (electronic energies, gas phase; relative to separate molecules; machine-learned potential, ±0.8 kcal/mol)

Start: BC(=C)SN=C.C=C(F)C(=S)Cl
* C=NSC(=C)BC/C(F)=C(\S)Cl, barrier 11 kcal/mol   reaction energy -31 kcal/mol  (addition)
* BC(=C)S/N=C/S/C(Cl)=C(\C)F, barrier 31 kcal/mol   reaction energy -25 kcal/mol  (addition)

Start: CP/C=C1\CO1
* C/P=C\C(C)=O, barrier 32 kcal/mol   reaction energy -35 kcal/mol